Loss of methanethiol: 6 computed examples (gas phase, no zero-point energy; products apart; closed-shell steps only; machine-learned potential)

reaction energy, barrier in kJ/mol
CCC(C)(N)C(O)(O)SC>>CCC(C)(N)C(=O)O.CS  -10 ± 3  136 ± 3
CC/C=C(/NC)SC>>CCC=C=NC.CS  +117 ± 2  263 ± 2
CSC(=O)CC(=O)C(C)C>>CC(C)C(=O)C=C=O.CS  +120 ± 3  269 ± 3
CS[C@H](C)[C@@H]1CCO1>>C=CC1CCO1.CS  +110 ± 3  310 ± 3
C/C(O)=C/C(S)CS>>C/C(O)=C/C=S.CS  +39 ± 2  352 ± 2
CCCC(CCS)NC>>C=C(CCC)NC.CS  +66 ± 3  371 ± 9